[2+2] cycloaddition: 5 computed examples (electronic energies, gas phase; relative to separate molecules; closed-shell steps only)

barrier, reaction energy in kJ/mol
C=P(C)(C)C.CC(=O)CCCl>>CC1(CCCl)CP(C)(C)(C)O1  21 ± 3  -106 ± 3
C=P(C)(C)C.CC#CCCl>>CC1=C(CCl)CP1(C)(C)C  94 ± 3  -113 ± 3
BO.C#CCCCl>>ClCCC1=C[BH2-][OH+]1  128 ± 2  28 ± 2
C=P.O=C(O)CCl>>OC1(CCl)CPO1  148 ± 2  -66 ± 2
C#N.C=C(C)CCl>>CC1(CCl)CC=N1  277 ± 9  -12 ± 2